Ring closure (ring of 5), calculated (electronic energies, gas phase)

barrier, reaction energy in eV
C[C@@H]1C=C=CC[C@H]1CN → C[C@@H]1C=[C-][C@@H]2C[C@H]1C[NH2+]2: 1.83 ± 0.09, 0.94 ± 0.03
N=CO/C(=C\CF)C(=O)CF → [O-]/C(CF)=C1\OC=[NH+]C1CF: 1.42 ± 0.03, 0.90 ± 0.03
C[C@@H]1C=C=CC[C@H]1CN → C[C@H]1[C@H]2CC=[C-][C@@H]1[NH2+]C2: 1.25 ± 0.03, 0.94 ± 0.03
O=C=C1CC1C=S → [O-]C1=C2CC2C=[S+]1: 0.61 ± 0.02, 0.51 ± 0.02
NCCCC1=C(Cl)C1 → Cl[C-]1CC12CCC[NH2+]2: 1.29 ± 0.03, 1.01 ± 0.02